Calculated reaction energies (electronic energies, gas phase; reactants and products apart)

# F.O/C=C/c1ccccc1
1. OC(F)Cc1ccccc1; reaction energy -17.6 ± 0.7 kcal/mol  (addition)
2. OC(F)/C=C1/C=CC=CC1; reaction energy 14.6 ± 0.7 kcal/mol  (addition)
3. OCC(F)c1ccccc1; reaction energy -9.1 ± 0.7 kcal/mol  (addition)
4. O/C=C/C1=CC=CC(F)C1; reaction energy 18.3 ± 0.7 kcal/mol  (addition)
5. O/C=C/C1=CC=CCC1F; reaction energy 18.4 ± 0.7 kcal/mol  (addition)
6. O/C=C/C1(F)C=CC=CC1; reaction energy 22.9 ± 0.8 kcal/mol  (addition)
7. OC(F)/C=C1\C=CC=CC1; reaction energy 16.5 ± 0.7 kcal/mol  (addition)

# CC/C=C/O.F
1. CCCC(O)F; reaction energy -20.1 ± 0.4 kcal/mol  (addition)
2. CCC(F)CO; reaction energy -12.9 ± 0.4 kcal/mol  (addition)
3. CC/C=C/F.O; reaction energy 2.8 ± 0.4 kcal/mol

# O=[N+]([O-])/C=C\O.OO
1. O.O=[N+]([O-])[C@@H]1O[C@@H]1O; reaction energy -48.5 ± 0.6 kcal/mol

# O/C=C\O.OO
1. O.O=CC(O)O; reaction energy -76.2 ± 0.2 kcal/mol
2. OCC(O)OO; reaction energy -22.9 ± 0.2 kcal/mol  (addition)
3. OC(O)C(O)O; reaction energy -90.4 ± 0.3 kcal/mol

# COC(=O)/C=C\O.S
1. COC(O)(S)/C=C\O; reaction energy 16.9 ± 0.6 kcal/mol  (addition)
2. COC(=O)CC(O)S; reaction energy -8.9 ± 0.6 kcal/mol  (addition)
3. COS.O=C/C=C\O; reaction energy 48.1 ± 0.6 kcal/mol

# O/C=C\F.S
1. OC(S)CF; reaction energy -20.2 ± 0.4 kcal/mol  (addition)
2. OCC(F)S; reaction energy -20.9 ± 0.4 kcal/mol  (addition)

# CO/C=C/O.S
1. COCC=O.S; reaction energy -8.1 ± 0.4 kcal/mol
2. COC(S)CO; reaction energy -22.2 ± 0.4 kcal/mol  (addition)
3. COCC(O)S; reaction energy -22.5 ± 0.4 kcal/mol  (addition)
4. CO.O/C=C/S; reaction energy -6.5 ± 0.4 kcal/mol
5. CO/C=C/S.O; reaction energy -9.6 ± 0.4 kcal/mol

# O/C=C\Cl.S
1. OC(S)CCl; reaction energy -18.1 ± 0.3 kcal/mol  (addition)
2. OCC(S)Cl; reaction energy -16.3 ± 0.3 kcal/mol  (addition)
3. O.S/C=C\Cl; reaction energy -5.3 ± 0.3 kcal/mol

# O/C=C/CO.S
1. OCCC(O)S; reaction energy -20.0 ± 0.4 kcal/mol  (addition)
2. OCC(S)CO; reaction energy -20.3 ± 0.4 kcal/mol  (addition)

# CP(C)/C=C/O.S
1. CP(C)CC(O)S; reaction energy -16.9 ± 0.5 kcal/mol  (addition)
2. CP(C)C(S)CO; reaction energy -16.2 ± 0.5 kcal/mol  (addition)
3. CP(C)/C=C/S.O; reaction energy -5.0 ± 0.5 kcal/mol

# CC#C/C=C/O.S
1. CC=C=CC(O)S; reaction energy -13.7 ± 0.5 kcal/mol  (addition)
2. CC(S)=C=CCO; reaction energy -13.2 ± 0.5 kcal/mol  (addition)
3. CC#CC(S)CO; reaction energy -15.0 ± 0.5 kcal/mol  (addition)

# O/C=C\Cc1ccccc1.S
1. OC(S)CCc1ccccc1; reaction energy -19.9 ± 0.8 kcal/mol  (addition)
2. OCC(S)Cc1ccccc1; reaction energy -19.1 ± 0.8 kcal/mol  (addition)
3. O/C=C\CC1=CC(S)CC=C1; reaction energy 13.0 ± 0.8 kcal/mol  (addition)
4. [OH2+][CH-]C(S)Cc1ccccc1; reaction energy 61.0 ± 0.8 kcal/mol  (addition)